Loss of ammonia, calculated (gas phase, electronic energies; products apart; closed-shell steps only; machine-learned potential)

reaction energy, barrier in kcal/mol
CC1=C(C(C)N)C1 → C=C1C/C1=C/C.N: 13 ± 1, 54 ± 1
C[C@@H]1CC(N(C)N)=C[C@@H]1N → C=NC1=C[C@H](N)[C@H](C)C1.N: -7 ± 1, 70 ± 2
CC(=C=S)C(N)O → CC(=C=S)C=O.N: 4 ± 1, 40 ± 1
CC(C)CC(N)CO → CC(C)/C=C/CO.N: 17 ± 1, 74 ± 1
C[C@@H]1PC[C@@H]1N → CC1C=CP1.N: 19 ± 1, 70 ± 1
C=C(C#CC(C)N)CC → C=CC#CC(=C)CC.N: 14 ± 1, 73 ± 1